Lowest calculated barriers found (gas phase, electronic energies; products apart; from a machine-learned potential)

**O=C1N=CC1O**
* O=C=N/C=C/O, ΔE = -22.6 ± 0.4 kcal/mol, barrier 21.4 ± 0.4 kcal/mol  (ring opening)
* O=C=N/C=C\O, ΔE = -26.7 ± 0.4 kcal/mol, barrier 34.1 ± 0.4 kcal/mol  (ring opening)
* C#N.O=C=CO, ΔE = 20.1 ± 0.4 kcal/mol, barrier 42.3 ± 0.4 kcal/mol  (retro-[2+2] cycloaddition)
* C#[N+]/C([O-])=C\O, ΔE = 45.1 ± 2.1 kcal/mol, barrier 54.0 ± 2.0 kcal/mol  (ring opening)